[R]CSSCC(C)=O: calculated barriers against R (electronic energies, gas phase; products apart; closed-shell steps only; lowest routes found)

R = 4-methylphenyl: CC(=O)CSSCc1ccc(C)cc1 → CC(=O)CS.Cc1ccc(C=S)cc1

barrier, reaction energy (kcal/mol)
vinyl: 70.0 ± 0.6, 24.9 ± 0.6
4-methylphenyl: 71.4 ± 1.0, 25.0 ± 1.0
H: 72.9 ± 0.5, 32.6 ± 0.5
cyclopropyl: 73.0 ± 0.7, 25.0 ± 0.7
methylsulfonyl: 73.2 ± 0.8, 35.5 ± 0.8